Calculated reactions (gas phase, electronic energies)

reaction, barrier (kcal/mol)
Nc1ccc(C2CO2)cc1>>Nc1ccc(CC=O)cc1,50.8 ± 2.1
Nc1ccc(C2CO2)cc1>>CC(=O)c1ccc(N)cc1,64.6 ± 2.1
Nc1ccc(C2CO2)cc1>>NC1=CC/C(=C\C=O)C=C1,76.4 ± 2.1
Nc1ccc(C2CO2)cc1>>N=C1C=CC(C2CO2)=CC1,81.0 ± 0.7
Nc1ccc(C2CO2)cc1>>NC12C=CC(=COC1)C=C2,99.0 ± 0.8
Nc1ccc(C2CO2)cc1>>NC1=C=C/C(=C/CO)C=C1,123.7 ± 0.7